Calculated start, saddle point and product (gas phase, electronic energies; ±0.6 kcal/mol)

OCC(CO)Oc1ccccc1 → OC[C@H]1CO[C@@]2(C=CC=CC2)O1

24
reactant, positions in Å
O 2.6 1.5 -1.1
C 1.4 1.7 -1.8
C 0.2 1.1 -1.1
C -1.1 1.4 -1.8
O -2.2 0.8 -1.1
O 0.5 -0.3 -0.9
C 0.2 -0.8 0.3
C 0.8 -0.4 1.5
C 0.5 -1.0 2.7
C -0.4 -2.1 2.7
C -1.0 -2.5 1.5
C -0.7 -1.9 0.3
H 2.7 0.5 -1.0
H 1.3 2.8 -1.9
H 1.4 1.3 -2.8
H 0.2 1.6 -0.1
H -1.2 2.4 -2.0
H -1.0 0.8 -2.8
H -2.3 1.3 -0.3
H 1.5 0.5 1.4
H 0.9 -0.7 3.6
H -0.6 -2.6 3.6
H -1.6 -3.4 1.5
H -1.1 -2.2 -0.6

24
transition state, 63.3 kcal/mol above the reactant
O 2.9 1.2 -2.1
C 1.5 1.4 -2.3
C 0.7 1.2 -1.1
C -0.8 1.4 -1.2
O -1.5 0.7 -0.3
O 0.7 -0.3 -0.8
C -0.0 -0.6 0.2
C 0.0 0.1 1.5
C -0.5 -0.7 2.7
C -1.0 -1.9 2.6
C -1.0 -2.5 1.3
C -0.5 -2.0 0.2
H 3.0 0.3 -1.8
H 1.4 2.4 -2.6
H 1.1 0.8 -3.1
H 1.1 1.7 -0.2
H -1.0 2.5 -1.1
H -1.2 1.2 -2.2
H -0.9 0.8 1.0
H 0.8 0.7 1.7
H -0.4 -0.2 3.6
H -1.5 -2.4 3.4
H -1.5 -3.5 1.2
H -0.5 -2.5 -0.8

24
product, 17.3 kcal/mol relative to the reactant
O 2.8 1.3 -2.3
C 1.4 1.4 -2.5
C 0.6 1.2 -1.1
C -0.9 1.3 -1.2
O -1.3 0.3 -0.3
O 0.9 -0.1 -0.7
C -0.2 -0.4 0.2
C 0.1 0.1 1.6
C -0.7 -0.6 2.7
C -1.2 -1.8 2.5
C -1.0 -2.5 1.2
C -0.4 -1.9 0.2
H 2.9 0.4 -1.9
H 1.2 2.4 -2.9
H 1.0 0.6 -3.2
H 1.0 2.0 -0.4
H -1.3 2.3 -0.9
H -1.2 1.0 -2.2
H 0.0 1.2 1.7
H 1.2 -0.1 1.8
H -0.8 -0.1 3.6
H -1.8 -2.3 3.3
H -1.2 -3.5 1.2
H -0.3 -2.3 -0.8

Bond lengths, start to saddle to product (Å; atoms in order): O5-H19 0.96, 1.47, 2.54; O5-C7 3.21, 2.10, 1.43; C8-H19 3.85, 1.24, 1.09


BB(O)/C=C(/NO)C(N)=O → BB(O)/C=C(/[NH2+][O-])C(N)=O ([1,2] hydrogen shift)

18
reactant, positions in Å
B -2.2 -1.9 -0.6
B -1.1 -1.1 0.4
O -0.5 -1.7 1.5
C -0.6 0.3 -0.1
C 0.5 1.0 -0.1
N 0.7 2.3 -0.6
O -0.4 2.7 -1.5
C 1.9 0.5 0.3
N 2.0 -0.4 1.3
O 2.9 1.0 -0.3
H -3.3 -1.6 -0.7
H -1.9 -2.8 -1.3
H -0.8 -2.6 1.7
H -1.4 0.8 -0.6
H 1.6 2.4 -1.1
H -0.8 3.4 -1.0
H 1.2 -0.9 1.6
H 2.9 -0.8 1.5

18
transition state, 51.0 kcal/mol above the reactant
B -2.1 -2.0 -0.7
B -1.1 -1.1 0.3
O -0.6 -1.6 1.5
C -0.7 0.3 -0.2
C 0.5 1.0 -0.2
N 0.6 2.2 -0.8
O -0.5 2.6 -1.7
C 1.9 0.6 0.3
N 1.9 -0.4 1.3
O 2.8 1.1 -0.2
H -3.3 -1.8 -0.7
H -1.8 -2.8 -1.4
H -1.0 -2.4 1.8
H -1.4 0.8 -0.7
H 1.5 2.4 -1.3
H -0.0 3.1 -0.6
H 1.1 -0.8 1.7
H 2.8 -0.7 1.6

18
product, 24.3 kcal/mol relative to the reactant
B -2.1 -2.1 -0.7
B -1.1 -1.1 0.3
O -0.7 -1.5 1.5
C -0.7 0.3 -0.3
C 0.5 0.9 -0.2
N 0.5 2.2 -1.0
O -0.6 2.5 -1.7
C 1.8 0.7 0.5
N 1.8 -0.3 1.4
O 2.7 1.4 0.1
H -3.3 -1.9 -0.8
H -1.7 -2.9 -1.5
H -1.0 -2.4 1.8
H -1.4 0.8 -0.9
H 1.3 2.1 -1.6
H 0.8 2.9 -0.3
H 1.0 -0.8 1.7
H 2.7 -0.4 1.8

Bond lengths, start to saddle to product (Å; atoms in order): O7-H16 0.96, 1.29, 1.97; N6-H16 1.88, 1.12, 1.03